Loss of propene, calculated reaction energy and barrier (electronic energies, gas phase; products apart, ions in contact; closed-shell steps only; ±0.6 kcal/mol)

reaction energy, barrier in kcal/mol
C=NC([SiH3])(S)C(C)C → C/N=C(/[SiH3])S.C=CC: +20, 56
CC/C=C(/C)C(Cl)C(C)C → C=CC.CCC/C(C)=C/Cl: +26, 61
CC(C)N(C)C(N)=O → C=CC.CNC(N)=O: +20, 76
C[C@H]1C[C@H]1[CH+]Cc1ccccc1 → C=CC.C=C[CH+]c1ccccc1: +11, 68
CC(C)SC(C)CS → C=CC.CC(S)CS: +24, 73
C#CN(C=C)CCC → C=C=NC=C.C=CC: +7, 51